Calculated reaction energies (gas phase, electronic energies; products apart; closed-shell steps only; ±3 kJ/mol)

From CCC[SiH2]S/C(C)=C/NN
  C=C(C=N)S[SiH2]CCC.N   ΔE -44 kJ/mol  (loss of ammonia)
  CCC[SiH2]SC(C)/C=[NH+]/[NH-]   ΔE +61 kJ/mol  ([1,4] hydrogen shift)
  CCC[SiH2]/[S+]=C(/C)CN[NH-]   ΔE +161 kJ/mol  ([1,3] hydrogen shift)
  C=C=CNN.CCC[SiH2]S   ΔE +150 kJ/mol
  CC[SiH](C)S/C(C)=C/NN   ΔE -48 kJ/mol

* * *

From CC(C)=NC#CC(C)Br
  CC=C=C(Br)N=C(C)C   ΔE +11 kJ/mol  ([1,3] shift of a group)

* * *

From C=C(C)PCSC
  C=C(C)[PH]1(C)CS1   ΔE +55 kJ/mol
  CSCP=C(C)C   ΔE -9 kJ/mol  ([1,3] hydrogen shift)
  C=C(C)CPSC   ΔE -52 kJ/mol
  C.C=C=PCSC   ΔE +121 kJ/mol  (loss of methane)